Addition, calculated barrier and reaction energy (gas phase, electronic energies; relative to separate molecules; ±3 kJ/mol)

barrier, reaction energy in kJ/mol
- C1=C(C2CCC2)CC1.C=P → CPC1CCC1=C1CCC1: 64, -132
- C#N.C1=C(c2ccco2)CC1 → N=CC1CC=C1c1ccco1: 137, -49
- BO.COC(=O)C1=CCC1 → BO[C@H]1CC[C@@H]1C(=O)OC: 214, -81
- BO.NCC1=CCC1 → BO[C@H]1CC[C@@H]1CN: 224, -75
- BC.O=[N+]([O-])C1=CCC1 → CB[C@H]1CC[C@@H]1[N+](=O)[O-]: -5, -168
- FC1CBCO1.N/C=C\CBr → [NH2+]=CC(CBr)[BH-]1COC(F)C1: -11, -32